Computed reactant, transition state and product (gas phase, electronic energies; machine-learned potential, ±2 kJ/mol)

C=C=C=C(C)C(C)C → C=CC.C=CC#CC (loss of propene)

20
reactant, positions in Å
C 3.48 -1.11 -0.72
C 2.27 -0.82 -0.26
C 1.11 -0.55 0.18
C -0.09 -0.27 0.65
C -0.64 -1.01 1.84
C -0.97 0.79 0.03
C -0.21 1.75 -0.87
C -2.12 0.13 -0.75
H 3.90 -0.57 -1.55
H 4.08 -1.88 -0.26
H 0.05 -1.77 2.18
H -1.59 -1.49 1.59
H -0.83 -0.31 2.66
H -1.41 1.36 0.86
H 0.23 1.22 -1.71
H 0.60 2.24 -0.33
H -0.88 2.52 -1.26
H -2.70 -0.54 -0.13
H -1.71 -0.44 -1.59
H -2.79 0.89 -1.15

20
transition state, 228 kJ/mol above the reactant
C 3.06 -0.56 -1.16
C 1.88 -0.29 -0.60
C 1.12 -0.84 0.43
C -0.01 -0.51 0.93
C -0.81 -0.91 2.12
C -0.91 0.77 -0.01
C -0.13 1.62 -0.81
C -1.96 -0.04 -0.76
H 3.43 0.04 -1.98
H 3.67 -1.38 -0.81
H -0.34 -1.76 2.62
H -1.83 -1.18 1.84
H -0.87 -0.08 2.82
H -1.28 1.25 0.90
H 1.26 0.63 -0.96
H 0.37 2.48 -0.38
H -0.23 1.61 -1.89
H -2.41 -0.82 -0.15
H -1.50 -0.51 -1.63
H -2.76 0.62 -1.11

20
product, 61 kJ/mol relative to the reactant
C 2.82 -1.19 -0.65
C 1.71 -0.53 -0.27
C 0.87 -0.96 0.80
C 0.14 -1.29 1.70
C -0.73 -1.70 2.80
C -1.04 1.77 -0.83
C -0.38 2.67 -1.55
C -1.72 0.56 -1.40
H 3.42 -0.82 -1.47
H 3.13 -2.09 -0.15
H -0.33 -2.57 3.31
H -1.73 -1.94 2.43
H -0.83 -0.90 3.53
H -1.09 1.89 0.25
H 1.41 0.37 -0.78
H 0.09 3.53 -1.09
H -0.30 2.58 -2.63
H -1.31 -0.35 -0.95
H -1.59 0.51 -2.48
H -2.79 0.58 -1.18

Changing bonds at start, saddle and product (Å; atoms numbered as listed): C4–C6 1.51, 1.82, 4.14; C7–H15 1.09, 1.71, 3.02; C2–H15 3.23, 1.17, 1.08


CO[C@@]1(N(C)C)C[C@@H]1C → CO[C@@]1([NH+](C)C)[CH-][C@@H]1C ([1,3] hydrogen shift)

24
reactant, positions in Å
C 1.16 1.68 -1.27
O 0.11 0.77 -1.52
C -0.07 -0.23 -0.54
N -1.01 0.04 0.49
C -2.36 0.24 -0.02
C -0.63 1.10 1.40
C -0.08 -1.62 -1.08
C 1.08 -1.13 -0.24
C 1.33 -1.69 1.13
H 1.02 2.23 -0.34
H 1.16 2.38 -2.10
H 2.13 1.18 -1.24
H -2.63 -0.59 -0.67
H -3.06 0.28 0.82
H -2.45 1.18 -0.59
H -1.27 1.07 2.28
H 0.40 0.96 1.72
H -0.73 2.10 0.96
H -0.76 -2.32 -0.61
H 0.08 -1.74 -2.14
H 1.98 -0.92 -0.82
H 1.97 -1.04 1.72
H 0.39 -1.81 1.67
H 1.82 -2.67 1.07

24
transition state, 295 kJ/mol above the reactant
C 1.08 1.76 -1.26
O 0.09 0.80 -1.59
C -0.01 -0.26 -0.71
N -1.06 -0.09 0.36
C -2.33 0.30 -0.26
C -0.76 0.72 1.55
C -0.12 -1.72 -0.99
C 1.14 -1.15 -0.34
C 1.56 -1.55 1.06
H 0.94 2.16 -0.26
H 1.00 2.56 -1.99
H 2.08 1.32 -1.31
H -2.55 -0.43 -1.05
H -3.12 0.27 0.49
H -2.25 1.29 -0.69
H -1.50 0.52 2.31
H 0.23 0.46 1.92
H -0.79 1.78 1.29
H -1.04 -1.25 0.32
H -0.01 -2.06 -2.01
H 1.98 -0.97 -1.00
H 2.17 -0.79 1.55
H 0.70 -1.77 1.68
H 2.15 -2.46 1.00

24
product, 274 kJ/mol relative to the reactant
C 1.24 1.64 -1.26
O 0.04 0.90 -1.39
C -0.01 -0.30 -0.66
N -1.10 -0.07 0.41
C -2.41 0.11 -0.26
C -0.79 0.99 1.38
C -0.01 -1.67 -1.12
C 1.15 -1.13 -0.28
C 1.42 -1.65 1.12
H 1.55 1.75 -0.22
H 1.05 2.62 -1.69
H 2.06 1.17 -1.82
H -2.54 -0.74 -0.92
H -3.19 0.15 0.50
H -2.37 1.04 -0.82
H -1.58 1.04 2.13
H 0.16 0.76 1.85
H -0.74 1.93 0.84
H -1.11 -1.00 0.84
H 0.21 -1.80 -2.17
H 2.07 -0.82 -0.78
H 1.94 -0.93 1.76
H 0.50 -1.96 1.61
H 2.04 -2.55 1.06

Bond lengths, start to saddle to product (Å; atoms in order): C7–H19 1.08, 1.66, 2.34; N4–H19 2.62, 1.17, 1.02


CS/C(C)=C(\C)CO → C=C(C)C(=C)SC.O (loss of water)

20
reactant, positions in Å
C -2.40 1.85 0.35
S -0.93 1.74 -0.69
C 0.02 0.48 0.10
C -0.02 0.46 1.60
C 0.80 -0.34 -0.64
C 0.85 -0.32 -2.14
C 1.71 -1.34 0.03
O 1.02 -2.39 0.70
H -2.90 0.89 0.41
H -3.05 2.56 -0.14
H -2.16 2.21 1.35
H 0.24 1.44 2.00
H -1.02 0.22 1.96
H 0.65 -0.29 2.01
H 1.78 0.14 -2.48
H 0.02 0.23 -2.57
H 0.84 -1.34 -2.52
H 2.39 -1.75 -0.72
H 2.33 -0.87 0.80
H 0.33 -2.71 0.11

20
transition state, 256 kJ/mol above the reactant
C -2.28 2.00 0.43
S -1.15 1.40 -0.83
C 0.03 0.51 0.08
C -0.13 0.18 1.46
C 1.02 -0.15 -0.69
C 0.99 -0.13 -2.19
C 1.80 -1.06 0.01
O 0.49 -2.31 0.98
H -2.83 1.19 0.89
H -2.98 2.65 -0.11
H -1.76 2.59 1.18
H 0.79 0.21 2.05
H -0.96 0.61 1.99
H -0.04 -1.17 1.30
H 1.25 0.85 -2.58
H 0.01 -0.39 -2.59
H 1.72 -0.84 -2.58
H 2.39 -1.78 -0.54
H 2.14 -0.87 1.01
H -0.00 -2.62 0.22

20
product, 20 kJ/mol relative to the reactant
C -1.94 2.26 0.66
S -0.84 1.69 -0.63
C 0.17 0.54 0.22
C 0.07 0.25 1.53
C 1.17 -0.13 -0.66
C 0.72 -0.56 -2.03
C 2.42 -0.34 -0.22
O -1.21 -2.61 0.29
H -2.51 1.43 1.07
H -2.62 2.96 0.19
H -1.39 2.76 1.45
H 0.72 -0.50 1.96
H -0.62 0.75 2.18
H -0.95 -1.73 0.59
H 0.48 0.30 -2.65
H -0.18 -1.18 -1.96
H 1.50 -1.13 -2.52
H 3.14 -0.85 -0.84
H 2.74 0.02 0.74
H -0.39 -3.07 0.14

Changing bonds at start, saddle and product (Å; atoms numbered as listed): C4–H14 1.09, 1.35, 2.42; C7–O8 1.43, 2.05, 4.31; O8–H14 2.50, 1.30, 0.96